Loss of methanethiol, calculated barrier and reaction energy (electronic energies, gas phase; products apart; closed-shell steps only; from a machine-learned potential, ±0.6 kcal/mol)

barrier, reaction energy in kcal/mol
CCC(C)(S)SC | CCC(C)=S.CS | 39.6 | 18.4
COC1=C(N)PC(SC)C1 | COC1=C(N)P=CC1.CS | 50.8 | 18.1
CCC(C)(S)SC | C=C(S)CC.CS | 62.7 | 23.2
CC(C)=NOC1(CS)[BH2-][SH+]1 | CC(C)=NOC1=[S+][BH2-]1.CS | 66.1 | 16.7
CS[C@@H]1C[C@]1(C)CN | CC1(CN)C=C1.CS | 88.0 | 50.6
CN/C=C(\C)SC | C=C=CNC.CS | 88.8 | 39.1